Calculated reactions (electronic energies, gas phase; ±3 kJ/mol)

CC=[C:1]=C(N)OC1=C([OH:2])OC1 → C/C=[CH:1]\C(=[NH2+])OC1=C([O-:2])OC1 ([1,6] hydrogen shift): broken O2-H3; formed C1-H3; ΔE -108 kJ/mol, barrier 34 kJ/mol

CC=C=C(N)OC1=C(O)[O:1][CH2:2]1 → CC=C=C(N)OC(C(O)=[O:1])=[CH2:2] (ring opening): broken O1-C2; ΔE -185 kJ/mol, barrier 95 kJ/mol

CC=C=C(N)O[C:1]1=C([OH:2])OC1 → CC=C=C(N)O[CH:1]1COC1=[O:2] (rearrangement): broken O2-H3; formed C1-H3; ΔE -142 kJ/mol, barrier 122 kJ/mol

CC=[C:1]=C(OC1=C(O)OC1)[NH2:2] → C/C=[CH:1]\C(OC1=C(O)OC1)=[NH:2] ([1,3] hydrogen shift): broken N2-H3; formed C1-H3; ΔE -103 kJ/mol, barrier 202 kJ/mol

CC=C=C(N)OC1=[C:1]([OH:2])[O:3]C1 → CC=C=C(N)OC(C[OH:3])=[C:1]=[O:2] (rearrangement): broken C1-O3, O2-H4; formed O3-H4; ΔE -42 kJ/mol, barrier 245 kJ/mol